Computed reactions and their energies (gas phase, electronic energies; closed-shell steps only; machine-learned potential, ±0.6 kcal/mol)

N#CCC1CN1CC#N

| product | reaction energy (kcal/mol) |
|---|---|
| N#C/C=C/CNCC#N | -9.7 |
| N#C/C=C\CNCC#N | -8.7 |